Calculated reactions, lowest barriers found (electronic energies, gas phase; products apart; closed-shell steps only; from a machine-learned potential)

reaction, barrier, reaction energy (kJ/mol)
CC(F)CC([SiH3])=C=N>>C=CCC([SiH3])=C=N.F  253 ± 2  74 ± 2
CC(F)CC([SiH3])=C=N>>C/C=C/C([SiH3])=C=N.F  255 ± 2  49 ± 2
CC(F)CC([SiH3])=C=N>>C[C@H](F)C[C@@H]([SiH3])C#N  271 ± 2  -85 ± 2
CC(F)CC([SiH3])=C=N>>C[C@H](F)C[C@H]([SiH3])C#N  275 ± 2  -87 ± 2
CC(F)CC([SiH3])=C=N>>C=C(C)F.NC#C[SiH3]  277 ± 3  129 ± 2
CC(F)CC([SiH3])=C=N>>C=C([SiH3])C=N.C=CF  293 ± 2  105 ± 2
C=C[C@]1(C)O[C@@H]1Br>>C=CC(C)(Br)C=O  119 ± 2  -77 ± 2
C=C[C@]1(C)O[C@@H]1Br>>C/C(C=O)=C/CBr  170 ± 2  -91 ± 2
C=C[C@]1(C)O[C@@H]1Br>>C=CC(=C)C(O)Br  228 ± 2  -50 ± 2
C=C/C(=C\F)[SiH](C)OCC>>CCO[Si@H](C)C1=CC[C@H]1F  229 ± 3  38 ± 3
C=C/C(=C\F)[SiH](C)OCC>>C/C=C1\[C@H](F)[C@H](C)O[Si@@H]1C  265 ± 9  -64 ± 3
C=C/C(=C\F)[SiH](C)OCC>>C[SiH]1OCCCC/C1=C\F  394 ± 3  -66 ± 3
C=C/C(=C\F)[SiH](C)OCC>>CCO[SiH]1CCC/C1=C\F  425 ± 3  -37 ± 3